Calculated reaction energies (gas phase, electronic energies; products apart; ±0.6 kcal/mol)

reactant: C[NH:1]/C=C(/CN=O)[S:2][NH2:3]
product: C/[N:1]=C/C(CN=O)=[S:2].[NH3:3]
bonds: broken N1-H4, S2-N3; formed N3-H4
reaction energy: 8.1 kcal/mol